Isomers, calculated energies in kcal/mol (gas phase, electronic energies; best shapes found; ±0.5 kcal/mol)

CC/C(C)=N/SC(N)=O < CC/C(C)=N/SC(=N)O < C=C(CC)N1SC1(N)O
0.0, 14.6, 39.9

COC(C)(C=O)OC < CO[C@@]1(C)OC[C@H]1O < COC1(OC)CC1O
0.0, 1.6, 19.1